Computed reactions and their energies (gas phase, electronic energies; relative to separate molecules; closed-shell steps only; machine-learned potential, ±0.6 kcal/mol)

C=[N+](C)[O-].ClC/C=C\C1CO1

| product | reaction energy (kcal/mol) |
|---|---|
| CN1C[C@H](CCl)[C@H]([C@@H]2CO2)O1 | -33.6 |
| C=C[C@H](ON(C)CCl)[C@H]1CO1 | -15.9 |


C=CCCl.COO

| product | reaction energy (kcal/mol) |
|---|---|
| COOC(C)CCl | -23.4 |
| COOCCCCl | -20.2 |